Computed reactions and their energies (gas phase, no zero-point energy; reactants and products apart; closed-shell steps only; from a machine-learned potential, ±3 kJ/mol)

N#CN[CH:3]=C=[NH:4].SSCC[CH:2]=[CH2:1] → N#CN[C@@H:3](C#[N:4])[C@H:2](CCSS)[CH3:1] (addition): broken N4–H5; formed C1–H5, C2–C3; reaction energy -222 kJ/mol

C=CCC[S:1][SH:2].N#C[NH:3]C=C=N → C=CCC[SH:1]=[S:2].N#C[NH:3]C=C=N (exchange): broken S2–H4, N3–H5; formed S1–H5, H4–N3; reaction energy +83 kJ/mol

N#C[NH:3]C=[C:4]=N.SSCC[CH:2]=[CH2:1] → N#C/[N:3]=C/[C:4](=N)[CH:2](CCSS)[CH3:1] (addition): broken N3–H5; formed C1–H5, C2–C4; reaction energy -190 kJ/mol

N#C[NH:3]C=[C:4]=N.SSCC[CH:2]=[CH2:1] → N#C/[N:3]=C\[C:4](=N)[CH:2](CCSS)[CH3:1] (addition): broken N3–H5; formed C1–H5, C2–C4; reaction energy -175 kJ/mol

C=CCC[S:1][SH:2].N=C=C[NH:4]C#[N:3] → C=CCC[SH:1]=[S:2].N=C=C[N:4]=C=[NH:3] (exchange): broken S2–H5, N4–H6; formed S1–H6, H5–N3; reaction energy +86 kJ/mol

---

N[CH:1]=C=[C:2](CC(=O)O)[O:3][CH2:4]Cl → Cl[CH:4]=[O:3].N[CH2:1]C#[C:2]CC(=O)O (fragmentation): broken C2–O3, C4–H5; formed C1–H5; reaction energy +30 kJ/mol

O=C(O)C[C:2](=C=C[NH2:1])[O:3]CCl → ClC[OH:3].O=C(O)C[C:2]#CC=[NH:1] (fragmentation): broken N1–H4, C2–O3; formed O3–H4; reaction energy +70 kJ/mol

O=C(O)CC(OCCl)=[C:2]=C[NH2:1] → O=C(O)C/C(OCCl)=[CH:2]/C=[NH:1] ([1,3] hydrogen shift): broken N1–H3; formed C2–H3; reaction energy -65 kJ/mol

NC=C=C(OCCl)[CH2:1][C:2](=O)[OH:3] → NC=C=C(OCCl)[CH3:1].O=[C:2]=[O:3] (loss of carbon dioxide): broken C1–C2, O3–H4; formed C1–H4; reaction energy -22 kJ/mol

NC=C=C(OCCl)[CH2:1]C(O)=[O:2] → NC=C=C(OCCl)[CH:1]=C(O)[OH:2] ([1,3] hydrogen shift): broken C1–H3; formed O2–H3; reaction energy +78 kJ/mol

NC=[C:1]=[C:2](CC(=O)[OH:3])OCCl → N/C=[C:1]1\[CH:2](OCCl)CC(=O)[O:3]1 (rearrangement): broken O3–H4; formed C1–O3, C2–H4; reaction energy -87 kJ/mol

---

C1=[CH:1]CP[NH:2]1.CC(N)[C:3]1=[CH:4]N(C)O1 → C[C@H](N)[C@@:3]1([C@@H:1]2C=[N:2]PC2)ON(C)[CH2:4]1 (addition): broken N2–H5; formed C1–C3, H5–C4; reaction energy -119 kJ/mol

---

C[C@@H](Cl)[C@H](C)[CH:1]([NH2:2])[NH2:3] → C[C@@H](Cl)[C@H](C)[CH:1]=[NH:2].[NH3:3] (loss of ammonia): broken C1–N3, N2–H4; formed N3–H4; reaction energy +56 kJ/mol